Computed reactions and their energies (gas phase, electronic energies)

C[C@H]1[NH:1][C@:2]12C(C(=O)Cl)=[N:3]2>>CC1[N:1]=[C:2]1C(C(=O)Cl)=[NH:3]
broken N1-H4, C2-N3; formed N3-H4
ΔE = -1.09 ± 0.03 eV

C[C@H]1N[C@@:1]12N=[C:2]2C(=O)Cl>>CC1N[C:1]1=[N+]=[C:2]=C([O-])Cl
broken C1-C2
ΔE = +0.41 ± 0.03 eV

C[C@H:1]1N[C@@:2]12N=C2C(=O)Cl>>C/[CH:1]=[NH+]\[C:2]1=NC/1=C(/[O-])Cl
broken C1-C2
ΔE = +1.18 ± 0.10 eV

O=C(Cl)C1=[N:4][C@@:3]12N[C@@H:2]2[CH3:1]>>O=C(Cl)C1=[C:3](N[CH:2]=[CH2:1])[NH:4]1
broken C1-H5, C2-C3; formed N4-H5
ΔE = -0.01 ± 0.03 eV